Calculated relative energies of isomers, kJ/mol (gas phase, no zero-point energy; best shapes found; machine-learned potential)

C=C(C)C(=C)CCO < CC1=C(CCO)CC1 < C[C@@H]1CC[C@]12CCO2
0, 23 ± 1, 48 ± 1

CC[C@@H]1O[C@@]1(N)[C@@H](C)S[SiH3] < CC[C@H](O)C(=N)[C@H](S)C[SiH3] < CC[C@@H]1O[C@@]1(N)[C@H](S)C[SiH3]
0, 25 ± 3, 68 ± 3